Calculated reactions, lowest barriers found (gas phase, electronic energies; products apart; closed-shell steps only)

Reactions of FC1CCC=C1S
* F.SC1=CCC=C1, reaction energy 47 ± 2 kJ/mol, barrier 235 ± 2 kJ/mol
* F[C@@H]1CC[C@H]2S[C@@H]12, reaction energy -13 ± 2 kJ/mol, barrier 241 ± 9 kJ/mol
* FC1CCCC1=S, reaction energy 8 ± 2 kJ/mol, barrier 260 ± 2 kJ/mol
* C=CC(S)C(=C)F, reaction energy 92 ± 2 kJ/mol, barrier 388 ± 2 kJ/mol
* C=C/C(S)=C(\C)F, reaction energy 62 ± 2 kJ/mol, barrier 388 ± 2 kJ/mol


Reactions of O=C=C=C1CCCC1O
* O=C=C[C@@]12CCC[C@@H]1O2, reaction energy -15 ± 2 kJ/mol, barrier 175 ± 2 kJ/mol
* O=CC#CCCCC=O, reaction energy 46 ± 2 kJ/mol, barrier 199 ± 2 kJ/mol
* OC1=C=C2CCCC2O1, reaction energy 78 ± 2 kJ/mol, barrier 297 ± 2 kJ/mol
* C=CC(O)C(=C)C=C=O, reaction energy 18 ± 2 kJ/mol, barrier 319 ± 8 kJ/mol
* O=C1C=C2CCCC2O1, reaction energy -173 ± 2 kJ/mol, barrier 320 ± 2 kJ/mol
* CCCC(=C=C=O)C=O, reaction energy 29 ± 2 kJ/mol, barrier 373 ± 2 kJ/mol


Reactions of C=C=NC1CC=C(F)C1
* CC#N.FC1=CCC=C1, reaction energy -47 ± 3 kJ/mol, barrier 151 ± 3 kJ/mol
* C#CN1[C@@H]2CC[C@@]1(F)C2, reaction energy 103 ± 3 kJ/mol, barrier 287 ± 3 kJ/mol


Reactions of CC1C/C(=N\O)C(C)(C)N1
* CC1C/C(=[NH+]\[O-])C(C)(C)N1, reaction energy 54 ± 3 kJ/mol, barrier 236 ± 3 kJ/mol
* C=CC/C(=N\O)C(C)(C)N, reaction energy 66 ± 3 kJ/mol, barrier 299 ± 3 kJ/mol
* C[C@@H]1C[C@@H](N=O)C(C)(C)N1, reaction energy 80 ± 3 kJ/mol, barrier 342 ± 3 kJ/mol
* C[C@@H]1C[C@]2(NO)N1C2(C)C, reaction energy 178 ± 3 kJ/mol, barrier 394 ± 3 kJ/mol